[1,3] hydrogen shift, calculated (gas phase, electronic energies; closed-shell steps only)

(barrier, reaction energy; kcal/mol)
- C#CCCC(=O)C(=O)CCO → C#CC/C=C(\O)C(=O)CCO: 74.9 ± 0.5, +1.8 ± 0.4
- CC(=O)C(=O)CP(C)C → CC(=O)/C(O)=C/P(C)C: 67.4 ± 0.6, +2.3 ± 0.6
- O=C(C[SiH3])C(=O)CC1CCC1 → O=C(C[SiH3])/C(O)=C/C1CCC1: 74.6 ± 0.8, +1.2 ± 0.8
- CC(=O)CCC(=O)C(C)=O → C=C(O)CCC(=O)C(C)=O: 70.8 ± 0.4, +12.3 ± 0.4
- NCC#CC1N=C1N → N=C1NC1C#CCN: 78.8 ± 0.6, +6.2 ± 0.6
- NCC(=O)C(=O)CC(F)(F)F → N/C=C(/O)C(=O)CC(F)(F)F: 73.8 ± 0.8, -1.3 ± 0.8
- CPC(N)=C=C=C(C)C → CPC(=N)C=C=C(C)C: 51.3 ± 0.6, -10.0 ± 0.6
- CC(=O)CC(=O)C(C)=O → CC(=O)C(=O)/C=C(\C)O: 57.6 ± 0.4, +4.7 ± 0.4
- C=CCC(=O)C(=O)CO → C=C/C=C(/O)C(=O)CO: 70.0 ± 0.4, -0.1 ± 0.4
- CC(=O)CC(=O)C(=O)CS → C/C(O)=C\C(=O)C(=O)CS: 57.0 ± 0.7, +4.1 ± 0.7
- CC(=O)CC(=O)C(C)=O → CC(=O)C(=O)/C=C(/C)O: 58.5 ± 0.4, -4.3 ± 0.4
- C=CCC(=O)C(=O)CCl → C=CCC(=O)/C(O)=C\Cl: 71.8 ± 0.6, +4.0 ± 0.6
- CC(=O)C(=O)CC#N → CC(=O)/C(O)=C/C#N: 68.6 ± 0.6, -1.3 ± 0.6
- CN(C)CC(=O)C(=O)CN → CN(C)/C=C(\O)C(=O)CN: 81.0 ± 0.7, -4.9 ± 0.7
- C[Si](C)(C)CC(=O)C(=O)CO → C[Si](C)(C)CC(=O)/C(O)=C\O: 73.8 ± 0.8, +1.2 ± 0.8